Calculated reactions, lowest barriers found (electronic energies, gas phase; relative to separate molecules; products apart, ions in contact; closed-shell steps only; machine-learned potential)

reactant: COP(=O)([O-])OCC1CO1
product: COP1(=O)OCC([O-])CO1
barrier: 22.7 ± 0.7 kcal/mol
reaction energy: 10.1 ± 0.7 kcal/mol

reactant: COP(=O)([O-])OCC1CO1
product: COP1(=O)OCC(C[O-])O1
barrier: 25.4 ± 0.7 kcal/mol
reaction energy: 17.5 ± 0.7 kcal/mol

reactant: COP(=O)([O-])OCC1CO1
product: C=C1CO1.COP(=O)([O-])O
barrier: 55.4 ± 0.7 kcal/mol
reaction energy: 18.7 ± 0.7 kcal/mol

reactant: COP(=O)([O-])OCC1CO1
product: C=C([O-])COP(=O)(O)OC
barrier: 60.4 ± 2.1 kcal/mol
reaction energy: -4.9 ± 0.7 kcal/mol

reactant: COP(=O)([O-])OCC1CO1
product: C=COCOP(=O)([O-])OC
barrier: 77.8 ± 0.7 kcal/mol
reaction energy: -7.6 ± 0.7 kcal/mol

reactant: COP(=O)([O-])OCC1CO1
product: C=COP(=O)([O-])OC.C=O
barrier: 79.2 ± 0.7 kcal/mol
reaction energy: -1.0 ± 0.7 kcal/mol

reactant: ClC1CN2CC=C12
product: C=CC1=NCC1Cl
barrier: 14.8 ± 0.5 kcal/mol
reaction energy: -41.5 ± 0.5 kcal/mol

reactant: ClC1CN2CC=C12
product: C=NCC=C=CCl
barrier: 52.5 ± 0.6 kcal/mol
reaction energy: -22.5 ± 0.5 kcal/mol

reactant: ClC1CN2CC=C12
product: C#CC(Cl)CN=C
barrier: 55.0 ± 0.5 kcal/mol
reaction energy: -22.8 ± 0.5 kcal/mol

reactant: C=C(C)[C@@](C)(Cl)C[C@@H](S)OC
product: C=C(C)C(C)(Cl)CC=S.CO
barrier: 39.6 ± 0.8 kcal/mol
reaction energy: 15.6 ± 0.8 kcal/mol

reactant: C=C(C)[C@@](C)(Cl)C[C@@H](S)OC
product: C=C(C)C(=C)CC(S)OC.Cl
barrier: 48.7 ± 0.8 kcal/mol
reaction energy: 15.3 ± 0.8 kcal/mol

reactant: C=C(C)[C@@](C)(Cl)C[C@@H](S)OC
product: CO[C@H]1C[C@](C)(Cl)[C@@H](C)CS1
barrier: 57.7 ± 2.1 kcal/mol
reaction energy: -21.6 ± 0.8 kcal/mol

reactant: C=C(C)[C@@](C)(Cl)C[C@@H](S)OC
product: C=C(C)C(C)(C)Cl.COC=S
barrier: 81.7 ± 0.8 kcal/mol
reaction energy: 6.9 ± 0.8 kcal/mol

reactant: C=C(C)[C@@](C)(Cl)C[C@@H](S)OC
product: CO[C@@]1(S)C[C@H](C)[C@@](C)(Cl)C1
barrier: 95.2 ± 0.8 kcal/mol
reaction energy: -20.4 ± 0.8 kcal/mol

reactant: NC(S)CCF.NC1(F)CN1
product: N=C(F)CN.NC(S)CCF
barrier: 42.9 ± 0.8 kcal/mol
reaction energy: -18.7 ± 0.8 kcal/mol

reactant: CC1=C(N)C(=S)C1
product: C[C@@]12C[C@]1(S)C2=N
barrier: 44.7 ± 0.5 kcal/mol
reaction energy: 30.6 ± 0.5 kcal/mol

reactant: CC1=C(N)C(=S)C1
product: C=C1CC(S)=C1N
barrier: 54.4 ± 0.5 kcal/mol
reaction energy: 9.5 ± 0.5 kcal/mol

reactant: CC1=C(N)C(=S)C1
product: CC1=C(N)C(S)=C1
barrier: 82.1 ± 0.5 kcal/mol
reaction energy: 41.7 ± 0.5 kcal/mol

reactant: CC1=C(N)C(=S)C1
product: CC1C=C([S-])C1=[NH2+]
barrier: 91.0 ± 2.1 kcal/mol
reaction energy: 18.0 ± 0.5 kcal/mol

reactant: CC1=C(N)C(=S)C1
product: CC(=C=N)CC=S
barrier: 99.8 ± 0.5 kcal/mol
reaction energy: 14.0 ± 0.5 kcal/mol

reactant: C=C(C)NCl.C=C1CNP1
product: C=C(C)[NH-].C=C1C[NH+]=P1.Cl
barrier: 20.5 ± 2.1 kcal/mol
reaction energy: 7.3 ± 2.1 kcal/mol

reactant: C=C(C)NCl.C=C1CNP1
product: C/C(CCC1CNP1)=N/Cl
barrier: 27.2 ± 0.7 kcal/mol
reaction energy: -38.5 ± 0.7 kcal/mol

reactant: C=C(C)NCl.C=C1CNP1
product: C/C(CC1(C)CNP1)=N/Cl
barrier: 27.3 ± 0.7 kcal/mol
reaction energy: -38.8 ± 0.7 kcal/mol

reactant: C=C(C)NCl.C=C1CNP1
product: CC(C)(CC1=[PH]2NC12)NCl
barrier: 37.4 ± 0.7 kcal/mol
reaction energy: -31.9 ± 0.7 kcal/mol

reactant: C=C(C)NCl.C=C1CNP1
product: C=C(C)[NH-].ClCC1=[PH]=[NH+]C1
barrier: 39.7 ± 2.1 kcal/mol
reaction energy: 21.7 ± 2.1 kcal/mol

reactant: OC#CN1CS1.OCC=S
product: O=C=C(SCCO)N1CS1
barrier: 12.4 ± 0.7 kcal/mol
reaction energy: -59.0 ± 0.7 kcal/mol

reactant: CC[C@@]1(O)SC[C@@H]1/C=N\C
product: CCC(=O)SC/C=C\NC
barrier: 36.3 ± 0.7 kcal/mol
reaction energy: -18.0 ± 0.7 kcal/mol

reactant: CC[C@@]1(O)SC[C@@H]1/C=N\C
product: CCC(=O)SC/C=C/NC
barrier: 36.8 ± 0.7 kcal/mol
reaction energy: -17.4 ± 0.7 kcal/mol

reactant: CC[C@@]1(O)SC[C@@H]1/C=N\C
product: CCC(=O)C(/C=N\C)CS
barrier: 36.9 ± 0.7 kcal/mol
reaction energy: -8.1 ± 0.7 kcal/mol

reactant: CC[C@@]1(O)SC[C@@H]1/C=N\C
product: C=S.CC/C(O)=C/C=N\C
barrier: 46.6 ± 0.7 kcal/mol
reaction energy: 24.0 ± 0.7 kcal/mol

reactant: CC[C@@]1(O)SC[C@@H]1/C=N\C
product: C=C/C=N\C.CCC(O)=S
barrier: 62.9 ± 0.7 kcal/mol
reaction energy: 9.3 ± 0.7 kcal/mol

reactant: CC[C@@]1(O)SC[C@@H]1/C=N\C
product: C/C=C1/SCC1/C=N\C.O
barrier: 74.6 ± 0.7 kcal/mol
reaction energy: 14.4 ± 0.7 kcal/mol

reactant: CC/C=N\C(Cl)C1(BN)CC1
product: C/C=C/N=C/C1(BN)CC1.Cl
barrier: 37.3 ± 0.8 kcal/mol
reaction energy: 8.9 ± 0.8 kcal/mol

reactant: CC/C=N\C(Cl)C1(BN)CC1
product: C/C=C(\BN)C(Cl)/N=C\CC
barrier: 69.5 ± 2.1 kcal/mol
reaction energy: -4.0 ± 0.8 kcal/mol

reactant: CC/C=N\C(Cl)C1(BN)CC1
product: C.C=C/N=C(\Cl)C1(BN)CC1
barrier: 80.8 ± 0.8 kcal/mol
reaction energy: 11.2 ± 0.8 kcal/mol

reactant: CC/C=N\C(Cl)C1(BN)CC1
product: CC[C@@H]1N[C@H](Cl)C2(CC2)B1N
barrier: 83.5 ± 0.8 kcal/mol
reaction energy: -19.4 ± 0.8 kcal/mol

reactant: CC/C=N\C(Cl)C1(BN)CC1
product: C=C.C=NC(Cl)C1(BN)CC1
barrier: 85.0 ± 2.1 kcal/mol
reaction energy: 29.6 ± 0.8 kcal/mol

reactant: CN/C=C(\O)CCNC
product: CN[C@@H]1[C@@H](O)CCN1C
barrier: 67.3 ± 0.7 kcal/mol
reaction energy: -9.1 ± 0.6 kcal/mol

reactant: CCC(=S)C1=NC1
product: C/C=C(/S)C1=NC1
barrier: 58.9 ± 0.5 kcal/mol
reaction energy: -0.8 ± 0.5 kcal/mol

reactant: CCC(=S)C1=NC1
product: CC/C(S)=C1C=N/1
barrier: 66.8 ± 0.5 kcal/mol
reaction energy: 14.2 ± 0.5 kcal/mol

reactant: CCC(=S)C1=NC1
product: C=C.S=CC1=NC1
barrier: 70.7 ± 2.1 kcal/mol
reaction energy: 31.9 ± 0.5 kcal/mol

reactant: CCC(=S)C1=NC1
product: CC.S=C=C1C=N1
barrier: 88.3 ± 2.1 kcal/mol
reaction energy: 44.4 ± 0.5 kcal/mol

reactant: CCC(=S)C1=NC1
product: C#C/N=C(/S)CC
barrier: 90.1 ± 0.5 kcal/mol
reaction energy: -3.8 ± 0.5 kcal/mol

reactant: C[C@@H]1B[C@H]1O.S=C1CC2=C1C2
product: C=C1CC1=C=[S+][BH-]1C(C)C1O
barrier: 16.1 ± 0.8 kcal/mol
reaction energy: -71.2 ± 0.8 kcal/mol